Loss of formaldehyde, calculated barrier and reaction energy (gas phase, electronic energies; reactants and products apart; closed-shell steps only)

barrier, reaction energy in eV
OC(OCl)OBr.OCOC#CBr>>C=O.O=C=C(Br)Br.OC(O)OCl  1.35 ± 0.11  -1.93 ± 0.04
O=C=NC1OCCO1>>C=O.O=C1COC=N1  3.40 ± 0.03  0.83 ± 0.02
CCC(C)(CSCO)OC>>C=O.CCC(C)CSCO  3.88 ± 0.09  0.48 ± 0.03
C[C@H](CO)[C@@]1(N)CN1>>C=O.CCC1(N)CN1  3.97 ± 0.02  0.96 ± 0.02
CCC(=O)C(=S)OC>>C=O.CCC(=O)C=S  3.40 ± 0.02  1.11 ± 0.02
C=CN(OC)C(=S)NF>>C/C=N\C(=S)NF.C=O  1.57 ± 0.03  -0.98 ± 0.03
C=C(N)N(N)SCO>>C/C(N)=[N+](\N)[S-].C=O  1.27 ± 0.03  0.13 ± 0.03
COC/C(N)=C/Cl>>C=C(N)CCl.C=O  2.40 ± 0.02  0.49 ± 0.02
C[C@H]1C[C@](C)(C=O)N=C1O>>C=O.CC1=NC(O)=C(C)C1  2.74 ± 0.03  1.41 ± 0.03
OC[C@](O)(C=S)[C@H]1CN1>>C=O.O/C(=C\S)C1CN1  1.27 ± 0.03  0.75 ± 0.03